Computed barriers and reaction energies (gas phase, no zero-point energy; from a machine-learned potential, ±0.5 kcal/mol)

C/[CH:4]=C/[O:3][CH2:2]C(C1CO1)=[CH2:1] → C[C@@H:4](C=[O:3])[CH2:1]C([C@@H]1CO1)=[CH2:2] ([3,3] sigmatropic shift): broken C2-O3; formed C1-C4; barrier 37 kcal/mol; ΔE -16 kcal/mol

C/[CH:4]=[CH:3]/O[CH2:2]C(C1CO1)=[CH2:1] → C[C@H:4]1[CH2:1]C([C@@H]2CO2)=[CH:2]O[CH2:3]1 (rearrangement): broken C2-H5; formed C1-C4, C3-H5; barrier 71 kcal/mol; ΔE -23 kcal/mol